Substituent effects on [R]C#C with cyanide (addition), calculated (gas phase, electronic energies; relative to the pair in contact; lowest routes found)

R = chloromethyl: C#CCCl.[C-]#N → [CH-]=C(C#N)CCl

R,barrier / kcal/mol,reaction energy / kcal/mol
fluoro,12.1 ± 0.3,-23.6 ± 0.4
methylsulfinyl,13.6 ± 0.5,-13.6 ± 0.5
chloromethyl,18.3 ± 0.4,-7.5 ± 0.4
4-(trifluoromethyl)phenyl,18.4 ± 1.0,-8.9 ± 1.0
fluoromethyl,19.2 ± 0.4,-0.1 ± 0.4
2-thienyl,19.4 ± 0.6,-7.0 ± 0.7
methoxycarbonyl,21.5 ± 0.6,-7.9 ± 0.6
dihydroxyboryl,24.5 ± 0.5,1.9 ± 0.5